Loss of ketene, calculated (gas phase, no zero-point energy; closed-shell steps only; machine-learned potential, ±0.6 kcal/mol)

(barrier; kcal/mol)
C=CC(Cl)(CC)CC=O → C/C=C(\Cl)CC.C=C=O: 68
BC=C=NC(=C)O → BC=C=N.C=C=O: 52
CC(=O)CC(=N)/C=C(\C)CF → C=C=O.CC(=N)/C=C(\C)CF: 92
BC=C=NC(=C)O → BCC#N.C=C=O: 38
CO/C(N)=N\CC(C)=O → C=C=O.C=NC(N)OC: 83